Isomers, calculated energies in kcal/mol (gas phase, electronic energies; best shapes found)

CC(O)N1BOC(C)(C)C1=O  0.0
CC1C(=O)C(C)(C)OBN1O  57.6 ± 0.8
CC1C(=O)C(C)(C)O[BH-]2O[NH+]21  58.5 ± 0.8
C=C(C)C(=O)C(C)N(O)BO  69.7 ± 0.8
C=CC(=O)C(C)(C)OBNO  75.8 ± 0.8
CC1C(=[OH+])C(C)(C)O[BH-]2ON21  107.8 ± 0.8
C/C=C(\O)C(C)(C)OBN=O  110.2 ± 2.1